Computed reactions, easiest found (gas phase, electronic energies; reactants and products apart; machine-learned potential)

reaction, reaction energy, barrier (kcal/mol)
C/C=C/CO.C=CO -> CC(CC=O)CCO | -30.8 ± 0.3 | 29.6 ± 0.3
C/C=C/CO.C=CO -> CCC(CO)CC=O | -31.7 ± 0.3 | 29.8 ± 0.3
C/C=C/CO.C=CO -> C=C[C@@H](CO)[C@@H](C)O | -22.2 ± 0.3 | 40.2 ± 0.3
C/C=C/CO.C=CO -> C=C[C@@H](CO)[C@H](C)O | -21.9 ± 0.3 | 40.2 ± 0.3
C/C=C/CO.C=CO -> C/C=C/COC(C)O | -23.4 ± 0.3 | 47.7 ± 0.3
C/C=C/CO.C=CO -> C=COC(CC)CO | -16.6 ± 0.3 | 53.4 ± 0.3
C/C=C/CO.C=CO -> C[C@@H]1C[C@H](O)[C@H]1CO | -21.0 ± 0.3 | 69.6 ± 0.3
CN1CCC12CCCS2 -> C=C1CCCS1.C=NC | +14.5 ± 0.6 | 54.5 ± 2.1
CN1CCC12CCCS2 -> C/N=C1\CCCS1.C=C | +11.5 ± 0.6 | 65.3 ± 2.1
C=C(C)C(F)F.N -> CC(CN)C(F)F | -13.9 ± 0.5 | 49.9 ± 0.5
C=C(C)C(F)F.N -> CC(C)(N)C(F)F | -19.4 ± 0.5 | 53.6 ± 0.5
C=C(C)C(F)F.N -> C=C(C)C(N)F.F | -3.4 ± 0.5 | 67.5 ± 0.6
C=C/C=C\c1ccc(C#N)cc1.Cl -> CC(Cl)/C=C\c1ccc(C#N)cc1 | -17.1 ± 0.9 | 31.8 ± 1.0
C=C/C=C\c1ccc(C#N)cc1.Cl -> C=CCC(Cl)c1ccc(C#N)cc1 | -12.9 ± 0.9 | 42.0 ± 0.9